Isomers by computed energy, kcal/mol (gas phase, electronic energies; best shapes found; machine-learned potential)

| isomer | energy |
|---|---|
| CN(N)C1=NC(=O)C=C1 | 0.0 |
| C=C=C1N=C(O)NN1C | 29.7 ± 0.6 |
| C=C=C(N=C=O)N(C)N | 32.4 ± 0.6 |
| C#C/C(=N\C=O)N(C)N | 38.3 ± 0.6 |

| isomer | energy |
|---|---|
| CC(C)C(=N)CBr | 0.0 |
| CC(C)/C(N)=C\Br | 4.2 ± 0.5 |
| C[C@H]1C[C@@]1(N)CBr | 10.9 ± 0.5 |
| CC(C)/C([NH3+])=[C-]\Br | 66.7 ± 0.5 |
| CC(C)=C([NH3+])[CH-]Br | 67.8 ± 0.5 |

| isomer | energy |
|---|---|
| NC1C=NC=C(S)C1 | 0.0 |
| NC1C=NCC(=S)C1 | 0.2 ± 0.6 |
| NC12CC(=S)CN1C2 | 12.5 ± 0.6 |
| S[C@]12CN=C[C@H](C1)N2 | 12.6 ± 0.6 |
| CC(=S)C/N=C\C=N | 17.7 ± 0.6 |
| C=C(S)C/N=C\C=N | 21.1 ± 0.6 |
| [NH2+]=C1C=NCC([S-])C1 | 27.1 ± 2.1 |
| [NH3+]C1C=NC=C([S-])C1 | 28.0 ± 0.7 |

| isomer | energy |
|---|---|
| C=C/C(F)=C1\CS1 | 0.0 |
| F[C@]12C[C@H]1CC2=S | 6.2 ± 0.5 |
| C=CCC(F)=C=S | 7.4 ± 0.5 |
| F[C@]12C[C@H]1C=C2S | 23.4 ± 0.5 |

| isomer | energy |
|---|---|
| CCC1(S)CCON1 | 0.0 |
| CCONC(=S)CC | 1.0 ± 0.6 |
| CCC1([S-])CCO[NH2+]1 | 19.2 ± 0.6 |

| isomer | energy |
|---|---|
| CC1P=C(CO)/C1=C\O | 0.0 |
| CC1PC(C=O)=C1CO | 0.1 ± 0.6 |
| CC1PC(CO)=C1C=O | 0.7 ± 0.6 |
| CC1PC(=C/O)/C1=C\O | 3.1 ± 0.6 |

| isomer | energy |
|---|---|
| BO/C(C)=C\CCC(=O)O | 0.0 |
| [BH3-]/[O+]=C(C)\C=C\CC(=O)O | 34.3 ± 0.7 |
| [BH3-][OH+]C(=C)/C=C/CC(=O)O | 51.8 ± 0.7 |

| isomer | energy |
|---|---|
| BN(C)C#CO | 0.0 |
| BC(O)=C=NC | 0.8 ± 0.4 |
| C[NH+]=C=C1[BH2-]O1 | 14.6 ± 0.4 |

| isomer | energy |
|---|---|
| CCCCSC=O | 0.0 |
| CCC1CSCO1 | 6.0 ± 0.5 |
| C/C=C/CSCO | 15.8 ± 0.5 |
| CC/C=C\SCO | 17.4 ± 0.5 |
| CC/C=C/SCO | 17.4 ± 0.5 |
| C/C=C\CSCO | 18.0 ± 0.5 |

| isomer | energy |
|---|---|
| CBOCC | 0.0 |
| BOC(C)C | 8.5 ± 0.4 |
| C[BH2-]/[O+]=C\C | 44.0 ± 0.3 |